Calculated start, saddle point and product (electronic energies, gas phase; ±0.6 kcal/mol)

C[C@H](C#N)[C@@H]1OCCS1 → C/C(C#N)=C\OCCS

Start (Å)
C -2.08 -1.48 0.33
C -0.60 -1.19 0.54
C -0.37 -0.38 1.74
N -0.20 0.27 2.68
C 0.03 -0.49 -0.67
O 1.41 -0.39 -0.44
C 1.94 0.88 -0.81
C 0.91 1.92 -0.40
S -0.63 1.19 -0.98
H -2.49 -2.00 1.19
H -2.63 -0.55 0.20
H -2.22 -2.10 -0.55
H -0.05 -2.13 0.67
H -0.18 -1.10 -1.56
H 2.88 0.98 -0.27
H 2.13 0.92 -1.88
H 1.07 2.86 -0.91
H 0.89 2.06 0.67

Saddle point (Å), 65.5 kcal/mol above the start
C 2.17 0.41 0.31
C 1.06 0.70 -0.67
C 1.39 1.44 -1.86
N 1.66 2.02 -2.82
C -0.28 0.85 -0.21
O -0.56 0.46 0.99
C -1.80 -0.28 1.13
C -1.52 -1.67 0.56
S -1.00 -1.52 -1.17
H 1.84 -0.32 1.05
H 3.03 -0.00 -0.22
H 2.49 1.31 0.83
H 0.51 -0.46 -1.02
H -1.07 1.25 -0.85
H -2.01 -0.28 2.20
H -2.59 0.22 0.58
H -2.43 -2.27 0.62
H -0.76 -2.16 1.17

Product (Å), 14.4 kcal/mol from the start
C 2.32 0.95 0.50
C 1.16 1.26 -0.41
C 1.39 2.09 -1.54
N 1.62 2.77 -2.46
C -0.08 0.79 -0.22
O -0.39 0.02 0.84
C -1.71 -0.52 0.88
C -1.70 -1.98 0.46
S -1.29 -2.23 -1.29
H 2.01 0.28 1.29
H 3.13 0.49 -0.06
H 2.71 1.87 0.94
H -0.02 -1.81 -1.21
H -0.89 1.03 -0.91
H -2.04 -0.44 1.91
H -2.37 0.06 0.24
H -2.70 -2.39 0.58
H -1.02 -2.55 1.08

Bond lengths, start to saddle to product (Å; atoms in order): C2–H13 1.09, 1.32, 3.39; C5–S9 1.83, 2.65, 3.43; S9–H13 3.75, 1.85, 1.34